Isomers, calculated energies in eV (gas phase, electronic energies; best shapes found)

C[C@H]1C[C@@H]2SN=C[C@H]12 < CC1C=CN=S=CC1 < C[C@H]1C=C[C@@H]1/C=N\S < CC1CC/C1=C\N=S < C[C@H]1C[C@@H]2SN[C][C@H]12
0.00, 0.84 ± 0.02, 1.19 ± 0.02, 1.45 ± 0.09, 1.48 ± 0.02

C=N/C=C/BC < CBC1C=NC1 < CB=C/C=N\C < C=NC1CB1C
0.00, 0.49 ± 0.02, 0.61 ± 0.02, 0.76 ± 0.02

CNN(C)C(=O)S < CNN(C)C(O)=S < CN[NH+](C)C(=O)[S-] < CN/N=C(\S)OC
0.00, 0.04 ± 0.02, 0.48 ± 0.02, 0.83 ± 0.02

C[C@H]1C[C@H](C)/C(=C/N)C(=O)S1 < C[C@H]1C[C@H](C)C(=C=O)[C@H](N)S1 < CC(=S)CC(C)/C(C=O)=C/N < C[C@H]1C[C@H](C)[C@]2(C=O)N[C@@H]2S1 < C[C@@H](C[C@H](C)S)C(=C=O)C=N < C/C=C\[C@H](C)C(=C=O)[C@H](N)S < C[C@@H](C[C@H](C)C#CO)SC=N
0.00, 0.95 ± 0.03, 1.01 ± 0.03, 1.31 ± 0.03, 1.46 ± 0.03, 1.98 ± 0.03, 2.76 ± 0.03